Loss of ketene, calculated (electronic energies, gas phase; products apart, ions in contact; closed-shell steps only)

(barrier, reaction energy; kJ/mol)
CC(=O)O/C=C/CBr → C=C=O.O/C=C/CBr: 297 ± 2, 152 ± 2
CC(=O)N/C=C/CBr → C=C=O.N=CCCBr: 349 ± 3, 164 ± 2
CO/C(=C/Cl)CC(C)=O → C=C(CCl)OC.C=C=O: 259 ± 3, 112 ± 3
CC(=O)OC#C[SiH]1CN1N → C=C=O.NN1C[SiH]1C=C=O: 157 ± 3, 4 ± 3
CCSC(C)(Br)C(C)=O → C=C=O.CCSC(C)Br: 383 ± 3, 111 ± 3
C#COC(C)(C)[C@H]1C[C@@H](Cl)O1 → C=C(C)[C@H]1C[C@@H](Cl)O1.C=C=O: 128 ± 3, -56 ± 3
C=C([O-])C1CO1 → C=C=O.C=C[O-]: 183 ± 8, -20 ± 1
C#COCC(C)C=C → C=C=O.C=CC(=C)C: 141 ± 1, -96 ± 1
C=C[C@]1(C(=C)O)C[C@H](C)C1=O → C=C=O.C=CC1=C(O)C(C)C1: 165 ± 2, 109 ± 2
C#COC(C)(C)[C@H]1C[C@@H](Cl)O1 → C=C=O.CC(C)=C1CC(Cl)O1: 142 ± 3, -71 ± 3